Lowest calculated barriers found (gas phase, no zero-point energy; closed-shell steps only; ±3 kJ/mol)

# CC#CC/C(=C\Cl)CN
  CC1=CC1/C(=C\Cl)CN   Ea = 308 kJ/mol; ΔE = 75 kJ/mol